Computed reactions, easiest found (electronic energies, gas phase; products apart; closed-shell steps only; machine-learned potential, ±0.02 eV)

reaction, reaction energy, barrier (eV)
CCC#CC(O)CCl>>C=C(O)C#CCC.Cl,0.53,2.75
CCC#CC(O)CCl>>CCC(O)=C=CCCl,-0.06,3.05
CCC#CC(O)CCl>>CC=C=C=CCCl.O,0.86,3.10
CCC#CC(O)CCl>>CCC#C/C=C/Cl.O,0.45,3.13
CCC#CC(O)CCl>>CC/C=C1/OC1CCl,0.30,3.36
CCC#CC(O)CCl>>C#CCC.O=CCCl,0.79,3.61
CCC#CC(O)CCl>>CCC#CC=O.CCl,0.69,4.15